Calculated reactions, lowest barriers found (gas phase, electronic energies; relative to separate molecules; from a machine-learned potential)

Reactions of O=C1OSC2=C1N2.O=NC(O)=C=S
→ O=N/C(O)=C(\[S-])C12[NH+]=C1SOC2=O: ΔE = -1.78 ± 0.10 eV   Ea = 0.36 ± 0.04 eV